Retro-[4+2] cycloaddition: 6 computed examples (gas phase, electronic energies; products apart; closed-shell steps only; from a machine-learned potential)

reaction energy in kcal/mol
OC1=C=CCNC1(F)S → C=CC#CO.N=C(F)S: 12.5 ± 0.6
OC1=C[C@H]2N=C[C@@H]1N2 → C#N.Oc1cc[nH]c1: -17.3 ± 0.6
ClCC1=CCCCO1 → C=C.C=CC(=O)CCl: 31.0 ± 0.6
N=C(N)C1=NNCC(=O)O1 → C=C=O.N=NC(=O)C(=N)N: 50.5 ± 0.7
C=C1OC=NCC1(C)CS → C=C=C(C)CS.C=NC=O: 46.8 ± 0.7
S=C(Cl)C1CCC=NO1 → C=CC(=S)Cl.C=CN=O: 43.2 ± 2.1